Calculated relative energies of isomers, kcal/mol (gas phase, no zero-point energy; best shapes found; machine-learned potential, ±0.6 kcal/mol)

isomer,energy
N[Si@H]1CCC[C@]1(P)CO,0.0
N[SiH2]CCCC(=P)CO,23.8
N=[SiH]CCCC(P)CO,45.0
N/[SiH]=C\CCC(P)CO,45.9